Calculated reactions (gas phase, no zero-point energy; machine-learned potential)

reaction, barrier (kcal/mol)
CP(C)[C@@H]1N[C@@H]1CF>>CP(C)/C=[NH+]/[CH-]CF  45.5 ± 0.6
CP(C)[C@@H]1N[C@@H]1CF>>CP(C)C/N=C\CF  71.9 ± 0.6
CP(C)[C@@H]1N[C@@H]1CF>>C=C1NC1P(C)C.F  74.0 ± 0.6
CP(C)[C@@H]1N[C@@H]1CF>>C[C@H]1[C@@H](CF)NP1C  95.7 ± 2.1